Computed barriers and reaction energies (electronic energies, gas phase; closed-shell steps only; ±0.6 kcal/mol)

O=C1C=C[CH2:1]C(Oc2c[cH:2]cc[cH:3]2)C1>>O=C1C=C[C@H:1]2[C@@H](C1)OC1=C[CH2:2]C=C[C@H:3]12
broken C1-H4; formed C1-C3, C2-H4
barrier 94.0 kcal/mol, energy change +15.5 kcal/mol